Easiest reactions found, calculated (electronic energies, gas phase; products apart)

Reactions of C[C@H](C=N)[C@@H](O)C=O

| product | barrier (kcal/mol) | reaction energy (kcal/mol) |
|---|---|---|
| C/C=C/N.O=CC=O | 40.7 ± 0.6 | 23.1 ± 0.6 |
| C[C@@H]1C=N[C@@H](O)[C@@H]1O | 45.5 ± 0.6 | -7.1 ± 0.6 |
| CC1=CN[C@@H](O)[C@@H]1O | 63.8 ± 0.6 | -5.8 ± 0.6 |
| C[C@H]1C(O)=CO[C@@H]1N | 72.3 ± 0.6 | -0.3 ± 0.6 |


Reactions of COC[C@]1(O)CO[C@@H]1P

| product | barrier (kcal/mol) | reaction energy (kcal/mol) |
|---|---|---|
| COCC(O)(C=P)CO | 47.0 ± 0.6 | -9.8 ± 0.6 |
| C=O.COC/C(O)=C\P | 62.9 ± 2.1 | 6.1 ± 0.6 |
| COCC1=C(P)OC1.O | 79.7 ± 0.6 | 17.0 ± 0.6 |
| CO/C=C1/COC1P.O | 82.2 ± 0.6 | 18.0 ± 0.6 |
| COCC(=O)COCP | 82.9 ± 0.7 | -6.4 ± 0.6 |
| COCC(=O)C(P)OC | 85.4 ± 0.7 | -6.7 ± 0.6 |